[R]CC(O)(O)Cl (loss of water): computed barriers for 5 substituents R (gas phase, no zero-point energy; products apart; lowest routes found; from a machine-learned potential, ±2 kJ/mol)

R = cyclobutyl: OC(O)(Cl)CC1CCC1 → O.O=C(Cl)CC1CCC1

| R | barrier (kJ/mol) | reaction energy (kJ/mol) |
|---|---|---|
| cyclobutyl | 184 | 13 |
| H | 184 | 15 |
| acetyl | 186 | 40 |
| 2-thienyl | 191 | 26 |
| chloromethyl | 192 | 22 |